Computed reactant, transition state and product (electronic energies, gas phase; ±3 kJ/mol)

CC1=C(SC(C)Cl)SC1 → C=C(C)C(=S)SC(C)Cl (ring opening)

Start (Å)
C -2.28 1.06 0.26
C -1.25 0.17 0.85
C 0.10 0.23 0.86
S 1.23 1.40 0.26
C 2.34 0.26 -0.62
C 1.68 -0.44 -1.78
Cl 3.70 1.27 -1.19
S 0.40 -1.26 1.82
C -1.43 -1.09 1.65
H -1.81 1.77 -0.42
H -2.81 1.62 1.03
H -3.02 0.47 -0.29
H 2.76 -0.44 0.09
H 0.86 -1.06 -1.41
H 2.40 -1.09 -2.28
H 1.29 0.28 -2.50
H -1.90 -0.97 2.63
H -1.88 -1.92 1.11

Saddle point (Å), 111 kJ/mol above the start
C -2.22 0.91 0.03
C -1.33 0.09 0.91
C 0.05 0.03 0.90
S 1.09 1.29 0.33
C 2.35 0.30 -0.55
C 1.79 -0.39 -1.77
Cl 3.62 1.46 -1.03
S 0.56 -1.46 1.59
C -1.79 -0.89 1.83
H -1.63 1.44 -0.71
H -2.80 1.64 0.60
H -2.93 0.26 -0.48
H 2.81 -0.38 0.15
H 1.01 -1.09 -1.46
H 2.58 -0.95 -2.28
H 1.37 0.34 -2.46
H -1.44 -0.88 2.85
H -2.70 -1.46 1.64

Product (Å), -25 kJ/mol from the start
C -2.23 1.13 0.29
C -1.44 0.18 1.15
C -0.11 -0.29 0.66
S 0.62 0.87 -0.42
C 2.19 0.09 -0.85
C 2.07 -0.86 -2.02
Cl 3.32 1.41 -1.22
S 0.58 -1.71 1.11
C -1.88 -0.22 2.35
H -1.72 2.08 0.17
H -3.20 1.31 0.75
H -2.39 0.71 -0.70
H 2.56 -0.42 0.04
H 1.37 -1.65 -1.77
H 3.04 -1.30 -2.24
H 1.71 -0.32 -2.90
H -1.29 -0.90 2.96
H -2.83 0.12 2.73

Bond lengths, start to saddle to product (Å; atoms in order): S8-C9 1.85, 2.43, 3.12